[R]C1CC=CC(=O)C1: computed barriers against R (gas phase, electronic energies; closed-shell steps only; lowest routes found; machine-learned potential)

R = cyclopropyl: O=C1C=CCC(C2CC2)C1 → C=CCC(C=C=O)C1CC1

| R | barrier (kcal/mol) | reaction energy (kcal/mol) |
|---|---|---|
| trifluoromethyl | 85.8 ± 0.8 | 30.5 ± 0.8 |
| trifluoromethoxy | 87.3 ± 0.8 | 29.8 ± 0.8 |
| chloromethyl | 87.7 ± 0.6 | 30.6 ± 0.6 |
| methoxymethyl | 88.1 ± 0.4 | 30.6 ± 0.4 |
| dimethylamino | 88.3 ± 0.7 | 28.5 ± 0.7 |
| cyclopropyl | 88.5 ± 0.4 | 31.5 ± 0.4 |
| methyl | 88.7 ± 0.3 | 30.9 ± 0.3 |
| difluoromethyl | 88.8 ± 0.7 | 31.0 ± 0.7 |
| fluoromethyl | 89.4 ± 0.6 | 30.5 ± 0.6 |
| 2-hydroxyethyl | 89.7 ± 0.4 | 31.4 ± 0.4 |
| amino | 90.0 ± 0.6 | 30.4 ± 0.6 |
| cyano | 90.1 ± 0.6 | 31.4 ± 0.6 |
| methoxy | 90.2 ± 0.4 | 28.7 ± 0.4 |